Loss of methane, calculated barrier and reaction energy (gas phase, electronic energies; products apart, ions in contact; closed-shell steps only)

barrier, reaction energy in kcal/mol
CC(C)(C[OH2+])c1ccc(F)cc1 → C.C[C+](CO)c1ccc(F)cc1: 41.3 ± 0.8, 7.1 ± 0.8
CC(C)(C[OH2+])c1ccc(Cl)cc1 → C.C[C+](CO)c1ccc(Cl)cc1: 42.4 ± 0.8, 7.3 ± 0.8
CC(C)(C[OH2+])c1cccs1 → C.C/C(CO)=C1\C=CC=[S+]1: 44.2 ± 0.7, 3.3 ± 0.7
CC(C)(C[OH2+])C(F)F → C.C[C+](CO)C(F)F: 52.4 ± 0.6, 48.4 ± 0.6
C/C(N)=C(\O)C(C)N → C.CC(=N)/C(O)=C/N: 62.3 ± 0.6, 10.4 ± 0.6
C#CCOC(C)(C)S → C.C#CCOC(C)=S: 77.4 ± 0.6, 5.2 ± 0.6
CC[C@](Br)(OC)[C@@H](C)CN → C.CCC(=O)[C@@H](C)[C@@H](N)Br: 80.0 ± 0.7, -8.6 ± 0.7
CC/N=C/N=C(/C)NC → C.CCN=C=NC(C)=N: 90.4 ± 0.6, 16.8 ± 0.6
COCO[Si](C)(C)N → C.C[Si](C)(N)OC=O: 90.7 ± 2.1, -17.2 ± 0.6
CCC(C)(C)OCCNC → C.C/C=C(\C)OCCNC: 94.3 ± 2.1, 20.1 ± 0.7